Isomers, calculated energies in kJ/mol (electronic energies, gas phase; best shapes found; from a machine-learned potential, ±1.8 kJ/mol)

isomer,energy
C=C[C@@](C)(Cl)[C@H](C)Cl,0
C=CC(C)C(C)(Cl)Cl,7
C=CC(Cl)(Cl)C(C)C,17
C=CC(C)(C)C(Cl)Cl,20

---

isomer,energy
ONc1cocn1,0
O=CC1N=C1NO,155
[O-]/C=C/[N+]#CNO,171
ONC1=N[C@@H]2O[C@H]12,256

---

isomer,energy
C=CC(=O)PCl,0
O=C(Cl)C1CP1,2
O[C@@]1(Cl)[C@H]2CP21,95
O/C(Cl)=C1/CP1,122
C=[PH]=CC(=O)Cl,123

---

isomer,energy
N=C(F)SC=O,0
O=C/C(F)=N\S,78
O=CC1(F)NS1,113
O=C/C(F)=[NH+]\[S-],122
N=[S+]/C(F)=C\[O-],174
O[C@@H]1N2S[C@]12F,222